Substituent effects on [R]C1(C)OCCO1, calculated (gas phase, electronic energies; closed-shell steps only; lowest routes found)

R = cyano: CC1(C#N)OCCO1 → C=C(C#N)OCCO

R,barrier / kcal/mol,reaction energy / kcal/mol
methoxy,58.8 ± 0.3,+20.3 ± 0.3
trimethylsilyl,60.0 ± 0.7,+8.2 ± 0.7
hydroxy,60.8 ± 0.3,+18.7 ± 0.3
silyl,61.4 ± 0.5,+8.0 ± 0.5
isopropenyl,62.4 ± 0.4,+11.0 ± 0.4
isopropyl,63.3 ± 0.4,+15.5 ± 0.4
ethyl,63.8 ± 0.3,+13.7 ± 0.3
aminomethyl,65.0 ± 0.6,+15.1 ± 0.6
vinyl,65.1 ± 0.3,+10.2 ± 0.3
phenyl,66.0 ± 0.5,+13.0 ± 0.5
2-hydroxyethyl,66.2 ± 0.4,+18.0 ± 0.4
dihydroxyboryl,66.7 ± 0.6,+8.6 ± 0.6
4-chlorophenyl,67.0 ± 0.9,+12.8 ± 0.9
H,67.2 ± 0.2,+15.6 ± 0.2
chloromethyl,67.5 ± 0.6,+16.4 ± 0.6
4-pyridyl,67.5 ± 0.8,+16.9 ± 0.8
methoxymethyl,68.0 ± 0.4,+13.9 ± 0.4
carboxymethyl,68.4 ± 0.4,+15.7 ± 0.4
oxiranyl,69.1 ± 0.4,+17.1 ± 0.4
carbamoyl,70.0 ± 0.6,+13.6 ± 0.6
cyano,70.3 ± 0.6,+13.2 ± 0.6
methylsulfonyl,73.5 ± 0.7,+18.3 ± 0.7
fluoro,76.6 ± 0.5,+27.6 ± 0.5
bromo,76.7 ± 0.5,+22.9 ± 0.5